Calculated reaction energies (electronic energies, gas phase; relative to separate molecules; products apart, ions in contact; closed-shell steps only; from a machine-learned potential)

Start: CCOC1(C#CSC)CO1
1. CCOC1=C=C(SC)OC1; energy change -7.2 ± 0.7 kcal/mol  ([1,3] shift of a group)
2. CCOC(C#CSC)C=O; energy change -14.6 ± 0.7 kcal/mol
3. CC=O.CSC=C=C1CO1; energy change +16.6 ± 0.7 kcal/mol  (loss of acetaldehyde)
4. CCOC1(C(C)=C=S)CO1; energy change -17.4 ± 0.7 kcal/mol  ([1,3] shift of a group)
5. C=[S+]/[C-]=C/C1(OCC)CO1; energy change +34.5 ± 0.7 kcal/mol  ([1,4] hydrogen shift)


Start: Cc1nccn1O
1. CC1(O)N=CC=N1; energy change -22.1 ± 0.5 kcal/mol  ([1,5] shift of a group)
2. CC1=NC(O)C=N1; energy change -22.4 ± 0.5 kcal/mol  ([1,5] shift of a group)
3. CC1=[N+]([O-])CC=N1; energy change +13.6 ± 0.5 kcal/mol  ([1,3] hydrogen shift)
4. Cc1[nH]cc[n+]1[O-]; energy change +5.3 ± 0.5 kcal/mol
5. C=C1N=CCN1O; energy change +21.4 ± 0.5 kcal/mol  ([1,5] hydrogen shift)
6. CC1=NCC=[N+]1[O-]; energy change +11.1 ± 0.5 kcal/mol  ([1,4] hydrogen shift)
7. C[C]/N=C\C=N/O; energy change +48.0 ± 0.5 kcal/mol  (ring opening)


Start: C#CP.O=CSC#CBr
1. O=CS/C(C=C=P)=C\Br; energy change -52.4 ± 0.6 kcal/mol  (addition)
2. C#C[PH-].O=C[S+]=C=CBr; energy change +25.7 ± 2.1 kcal/mol  (hydrogen transfer between molecules)
3. OC(C=C=P)SC#CBr; energy change -15.3 ± 0.6 kcal/mol  (addition)
4. P=C=COCSC#CBr; energy change -4.8 ± 0.6 kcal/mol  (addition)


Start: COC(F)(C=O)C(C)(C)F
1. C=C(C)C(F)(C=O)OC.F; energy change +17.8 ± 0.7 kcal/mol  (loss of hydrogen fluoride)
2. C=O.CC(C)(F)/C(F)=C/O; energy change +23.6 ± 0.7 kcal/mol  (loss of formaldehyde)
3. C=O.CC(C)(F)/C(F)=C\O; energy change +25.3 ± 0.7 kcal/mol  (loss of formaldehyde)
4. COC(=C=O)C(C)(C)F.F; energy change +25.1 ± 0.7 kcal/mol  (loss of hydrogen fluoride)
5. CC(C)(F)C(=O)C=O.CF; energy change +14.7 ± 0.7 kcal/mol  (loss of fluoromethane)
6. C=O.CC(C)(F)C1(F)CO1; energy change +31.0 ± 0.7 kcal/mol  (loss of formaldehyde)


Start: CC/C=C(/N)S.O=C=C1C2=CC12
1. CC/C=C(/N)SC1C=CC1=C=O; energy change -77.1 ± 0.9 kcal/mol


Start: CC1(C([SiH3])=S)CC1
1. CC1=C([SiH3])SCC1; energy change -26.0 ± 0.5 kcal/mol  ([1,3] shift of a group)
2. C=C/C(C)=C(/[SiH3])S; energy change -7.5 ± 0.5 kcal/mol
3. CC1(C(=[SiH2])S)CC1; energy change +19.9 ± 0.5 kcal/mol  ([1,3] hydrogen shift)


Start: N=C=C1CC1.ON=C=C=C=S
1. N#CC1CC1.[O-]N=C=C=C=[SH+]; energy change -33.2 ± 0.8 kcal/mol
2. N#CC1(/C(C#CS)=N\O)CC1; energy change -61.8 ± 0.8 kcal/mol  (addition)
3. N#CC1(C(=C=S)/C=N\O)CC1; energy change -77.7 ± 0.8 kcal/mol  (addition)


Start: C=C1N=CNC1O
1. C/C(C=O)=N/C=N; energy change +14.3 ± 0.5 kcal/mol
2. C=C1C=NC=N1.O; energy change +11.6 ± 0.5 kcal/mol  (loss of water)
3. N=C/N=C1/CC1O; energy change +40.0 ± 0.5 kcal/mol  ([1,5] shift of a group)
4. CC1=NC=NC1O; energy change -0.5 ± 0.5 kcal/mol  ([1,5] hydrogen shift)